Calculated reactions, lowest barriers found (gas phase, electronic energies; relative to separate molecules; from a machine-learned potential)

reaction, barrier, reaction energy (kJ/mol)
C#C/C=C/O.C=C/C=C/OC>>CO/C=C/[C@H]1CC=C=C[C@H]1O  123 ± 2  -33 ± 2
C#C/C=C/O.C=C/C=C/OC>>C=C[C@H]1[C@H](OC)C=C=C[C@H]1O  137 ± 2  -21 ± 2
C#C/C=C/O.C=C/C=C/OC>>CO/C=C/[C@H]1C=C=C[C@@H](O)C1  148 ± 2  -38 ± 2
C#C/C=C/O.C=C/C=C/OC>>C=C=CC(O)/C(C=C)=C\OC  241 ± 2  -78 ± 2
C=CC(=C)OC.C=CO>>C=C(CCCC=O)OC  116 ± 2  -123 ± 2
C=CC(=C)OC.C=CO>>C=CC(C)(CC=O)OC  117 ± 2  -103 ± 2
C=C(C)/C=C\O.C=CC(=C)OC>>C=C[C@](C)(OC)[C@H](C=O)C(=C)C  113 ± 2  -84 ± 2
C=C(C)/C=C\O.C=CC(=C)OC>>C=C(OC)[C@H](C)[C@@H](C=O)C(=C)C  141 ± 2  -113 ± 2
C=C(C)/C=C\O.C=CC(=C)OC>>C=C[C@]1(OC)CC(C)=C[C@H](O)C1  142 ± 2  -144 ± 2
C=C(C)/C=C\O.C=CC(=C)OC>>C=CC(C)(CC(=C)/C=C\O)OC  179 ± 2  -53 ± 2
C=CC(=C)OC.CP(C)/C=C/O>>C=CC(C)(OC)O/C=C/P(C)C  159 ± 4  -62 ± 4
C=CC(=C)OC.CP(C)/C=C/O>>CO/C(C)=C/CO/C=C/P(C)C  175 ± 4  -58 ± 4
C=CC(=C)OC.CP(C)/C=C/O>>C=CC(CO/C=C/P(C)C)OC  295 ± 4  -20 ± 4
C=CC(=C)OC.CC(=O)C/C=C\O>>C=C[C@](C)(OC)[C@H](C=O)CC(C)=O  134 ± 2  -89 ± 2
C=CC(=C)OC.CS(=O)/C=C/O>>C=CC1(OC)CC(O)[CH-][S+](C)O1  146 ± 4  +18 ± 4